Calculated reactions (gas phase, no zero-point energy; relative to separate molecules; closed-shell steps only)

CC[C@H]([C@@H](C)O)[O:3][CH2:2][CH3:1]>>CC[C@H]([C@@H](C)O)[OH:3].[CH2:1]=[CH2:2]
broken C1–H4, C2–O3; formed O3–H4
barrier 71 ± 1 kcal/mol

CCO[C@H](CC)[C@@H:1]([CH3:2])[OH:3]>>CCOC(CC)[CH:1]=[CH2:2].[OH2:3]
broken C1–O3, C2–H4; formed O3–H4
barrier 74 ± 1 kcal/mol

CCO[C@H](CC)[C@@H:1]([CH3:2])[OH:3]>>CCOC(CC)[CH:1]=[O:3].[CH4:2]
broken C1–C2, O3–H4; formed C2–H4
barrier 92 ± 1 kcal/mol

CCO[C@H:1]([CH2:2]C)[C@@H:3](C)[OH:4]>>CCO[C@H:1]([C@H:3](C)[CH2:2]C)[OH:4]
broken C1–C2, C3–O4; formed C1–O4, C2–C3
barrier 100 ± 1 kcal/mol

---

CC(=C=O)[Si@H:1](N)[C@@H:2](N)[Br:3]>>CC(=C=O)[Si:1](N)([CH2:2]N)[Br:3]
broken Si1–H4, C2–Br3; formed Si1–Br3, C2–H4
barrier 24 ± 1 kcal/mol

---

C(C1N=NO1)[PH2:1].C/[N:2]=C1\CC1=O>>C[NH+:2](C1=C([O-])C1)[PH:1]CC1N=NO1
broken P1–H3; formed P1–N2, H3–N2
barrier 29 ± 2 kcal/mol